Isomers by computed energy, kcal/mol (electronic energies, gas phase; best shapes found)

| isomer | energy |
|---|---|
| O=C1SSC1=C1CCC1 | 0.0 |
| S=C1OC2(CCC2)C1=S | 19.2 ± 0.6 |
| [O+]#CC(S[S-])=C1CCC1 | 40.3 ± 2.1 |

| isomer | energy |
|---|---|
| C[C@@H](F)[C@@H](C=N)N1CC1 | 0.0 |
| C[C@@H]1[C@@H](C=N)N1CCF | 0.1 ± 0.6 |
| C[C@@H](F)[C@H]1[C@H](N)[C@@H]2CN12 | 4.3 ± 0.6 |